Isomers by computed energy, kJ/mol (gas phase, no zero-point energy; best shapes found; ±3 kJ/mol)

| isomer | energy |
|---|---|
| CC(C)/C(=C\C=S)CC=O | 0 |
| CC(C)C(/C=C/O)=C\C=S | 16 |
| CC(C)=C(/C=C\S)/C=C/O | 21 |
| CC(C)/C(C=C=S)=C/CO | 58 |
| CC(C)C1=C[C@H](O)[C@H]1C=S | 71 |

---

| isomer | energy |
|---|---|
| O=C=NC(CBr)OC(F)(F)F | 0 |
| O=C1N[C@H](OC(F)(F)F)[C@@H]1Br | 40 |
| N=C(OC(F)(F)F)C(Br)C=O | 70 |
| OC1=N[C@H](OC(F)(F)F)[C@@H]1Br | 103 |
| OC1=C(Br)C(OC(F)(F)F)N1 | 164 |

---

| isomer | energy |
|---|---|
| CC(=O)O[C@H]1NC(=O)[C@@H]1C | 0 |
| CC(=O)O[C@H]1N=C(O)[C@@H]1C | 73 |
| C=C(O)O[C@H]1NC(=O)[C@@H]1C | 115 |

---

| isomer | energy |
|---|---|
| CC#CCCN=C=O | 0 |
| CC#CC1CNC1=O | 43 |
| C=C=C=CCNC=O | 93 |
| CC#CC(=C=O)CN | 98 |
| CC#CC1CN=C1O | 109 |
| CC#CC1CN1C=O | 129 |
| CC#CC1=C(O)NC1 | 146 |
| C=[NH+]/C([O-])=C\C#CC | 156 |

---

| isomer | energy |
|---|---|
| COCC/C([O-])=C/C(C)=O | 0 |
| CC(=O)C(C)C(=O)CC[O-] | 36 |
| C=C([O-])CC(=O)CCOC | 76 |
| COC/C=C(O)/C=C(\C)[O-] | 105 |

---

| isomer | energy |
|---|---|
| CC(N=C=O)c1cccs1 | 0 |
| O=C1CC(c2cccs2)N1 | 31 |
| OC1=NC(c2cccs2)C1 | 96 |
| C=C1NC=C2SC=CC2O1 | 160 |